[1,2] shift of a group, calculated barrier (gas phase, electronic energies; closed-shell steps only; from a machine-learned potential)

(barrier; kcal/mol)
COC1=C(Cl)NCC1 → COC1(Cl)[C]NCC1: 40 ± 1
CS[C@H]1S[C@@H](F)[C@H]1C(N)=O → C[S+]1[CH-]C(C(N)=O)C(F)S1: 40 ± 2
C=CC(OC(C)=O)[N+](=O)[O-] → C=CC(ON=O)OC(C)=O: 52 ± 1
C=CC(OC(=O)CCN)[N+](=O)[O-] → C=CC(ON=O)OC(=O)CCN: 54 ± 1
C=C/C=C\[N+](=O)[O-] → C=C/C=C\ON=O: 56 ± 1
C=CC(=C)[N+](=O)[O-] → C=CC(=C)ON=O: 57 ± 1
C=C(/C=C\[N+](=O)[O-])c1ccncc1 → C=C(/C=C\ON=O)c1ccncc1: 57 ± 1
C=CC(=C)C#N → [C-]#[N+]C(=C)C=C: 59 ± 1
N#CCP(CF)C1CCS1 → C=P(F)(CC#N)C1CCS1: 63 ± 1
C#CC(=O)C#CC#N → [C-]#[N+]C#CC(=O)C#C: 64 ± 1
C=CCOC(=O)C[N+](=O)[O-] → C=CCOC(=O)CON=O: 69 ± 1
C=CC(OC(=O)C[N+](=O)[O-])C(=O)O → C=CC(OC(=O)CON=O)C(=O)O: 69 ± 1